Computed reactions, easiest found (gas phase, no zero-point energy; reactants and products apart; closed-shell steps only)

Start: C=C(C)CN.P

| product | barrier (kJ/mol) | reaction energy (kJ/mol) | kind |
|---|---|---|---|
| CC(C)(P)CN | 192 ± 2 | -100 ± 2 | addition |
| CC(CN)CP | 208 ± 2 | -93 ± 2 | addition |
| C=C(C)CNP.[H][H] | 254 ± 2 | 34 ± 2 |  |


Start: NCS.P

| product | barrier (kJ/mol) | reaction energy (kJ/mol) | kind |
|---|---|---|---|
| PNCS.[H][H] | 269 ± 1 | 38 ± 1 |  |
| NCSP.[H][H] | 287 ± 1 | 5 ± 1 |  |


Start: NCCF.P

| product | barrier (kJ/mol) | reaction energy (kJ/mol) | kind |
|---|---|---|---|
| FCCNP.[H][H] | 271 ± 1 | 37 ± 1 |  |
| F.NCCP | 321 ± 1 | -50 ± 1 |  |
| CCN.FP | 338 ± 2 | -77 ± 1 |  |


Start: CN.P

| product | barrier (kJ/mol) | reaction energy (kJ/mol) | kind |
|---|---|---|---|
| CNP.[H][H] | 249 ± 1 | 34 ± 1 |  |
| CP.N | 315 ± 8 | -54 ± 1 |  |


Start: NCc1ccncc1.P

| product | barrier (kJ/mol) | reaction energy (kJ/mol) | kind |
|---|---|---|---|
| NCC1=CC(P)NC=C1 | 173 ± 3 | 36 ± 3 | addition |
| NCC1=CC=NCC1P | 241 ± 9 | 26 ± 3 | addition |
| PNCc1ccncc1.[H][H] | 269 ± 3 | 35 ± 3 |  |
| NCC1C=CN(P)C=C1 | 272 ± 3 | 12 ± 3 | addition |


Start: NCC=O.O=P(O)(O)O

| product | barrier (kJ/mol) | reaction energy (kJ/mol) | kind |
|---|---|---|---|
| NCC(O)OP(=O)(O)O | 16 ± 3 | -62 ± 3 | addition |
| OC1CNP(O)(O)(O)O1 | 133 ± 3 | -17 ± 3 |  |
| O=CCNP(O)(O)(O)O | 139 ± 3 | 19 ± 3 | addition |
| N/C=C\OP(O)(O)(O)O | 169 ± 3 | 15 ± 3 | addition |


Start: CC(=O)CCN.c1ccncc1

| product | barrier (kJ/mol) | reaction energy (kJ/mol) | kind |
|---|---|---|---|
| C=C(CCN)OC1C=CC=CN1 | 154 ± 4 | 94 ± 4 | addition |
| C[C@@]1(CCN)O[C@H]2C=C[C@@H]1C=N2 | 183 ± 4 | 87 ± 4 | [4+2] cycloaddition |
| CC(=O)CCNC1C=CC=CN1 | 225 ± 4 | 43 ± 4 | addition |
| CC(=O)CCNC1CC=CC=N1 | 259 ± 4 | 54 ± 4 | addition |
| C=C(CCN)OC1C=CN=CC1 | 263 ± 4 | 126 ± 4 | addition |
| CC(=O)C[C@@H](N)[C@H]1C=CCN=C1 | 279 ± 4 | 37 ± 4 | addition |
| CC(=O)[C@@H](CN)[C@H]1C=CCN=C1 | 289 ± 4 | 48 ± 4 | addition |


Start: NCc1cccs1.c1ccncc1

| product | barrier (kJ/mol) | reaction energy (kJ/mol) | kind |
|---|---|---|---|
| NCC1=C[C@@H]2[C@@H]3C=C[C@@H](N=C3)[C@@H]2S1 | 159 ± 4 | 50 ± 4 | [4+2] cycloaddition |
| NC[C@@]12C=C[C@@H](S1)[C@H]1C=CC=N[C@H]12 | 189 ± 4 | 81 ± 4 | [4+2] cycloaddition |
| NCC1(c2ccccn2)C=CCS1 | 254 ± 4 | -23 ± 4 | addition |
| C1=CC(NCc2cccs2)CC=N1 | 260 ± 4 | 63 ± 4 | addition |
| NC[C@@H]1C=C[C@@H](c2ccccn2)S1 | 264 ± 4 | -28 ± 4 | addition |


Start: NCc1ccncc1.c1ccncc1

| product | barrier (kJ/mol) | reaction energy (kJ/mol) | kind |
|---|---|---|---|
| N/C=C1\C=CN=C[C@@H]1[C@H]1C=CC=CN1 | 185 ± 4 | 119 ± 4 | addition |
| NCC1=C[C@@H]2N=C[C@H]1[C@@H]1C=CN=C[C@@H]12 | 192 ± 4 | 104 ± 4 | [4+2] cycloaddition |
| NC[C@@]12C=CN=C[C@@H]1[C@@H]1C=C[C@H]2C=N1 | 196 ± 4 | 112 ± 4 | [4+2] cycloaddition |
| NC[C@@]12C=CN=C[C@@H]1[C@@H]1C=C[C@H]2N=C1 | 201 ± 4 | 111 ± 4 | [4+2] cycloaddition |


Start: NCc1ccccc1.c1cc[nH]c1

| product | barrier (kJ/mol) | reaction energy (kJ/mol) | kind |
|---|---|---|---|
| NC[C@@]12C=CC=C[C@@H]1[C@H]1C=C[C@@H]2N1 | 183 ± 4 | 123 ± 4 | [4+2] cycloaddition |


Start: NCc1ccc(C(F)(F)F)cc1.c1cc[nH]c1

| product | barrier (kJ/mol) | reaction energy (kJ/mol) | kind |
|---|---|---|---|
| NCC1=C[C@@H]2C(C(F)(F)F)=C[C@H]1[C@H]1C=CN[C@H]12 | 179 ± 5 | 79 ± 5 | [4+2] cycloaddition |


Start: CN.[SiH4]

| product | barrier (kJ/mol) | reaction energy (kJ/mol) | kind |
|---|---|---|---|
| CN[SiH3].[H][H] | 169 ± 1 | -26 ± 1 |  |
| C.N[SiH3] | 333 ± 1 | -134 ± 1 |  |
| NC[SiH3].[H][H] | 336 ± 1 | 33 ± 1 |  |